Isomers by computed energy, kJ/mol (gas phase, electronic energies; best shapes found; ±3 kJ/mol)

SCCC1=CCCSN1  0
S=CCC1CCCSN1  14
S/C=C/C1CCCSN1  18
CCCS/N=C\CC=S  68
C=CCC(CC=S)[NH2+][S-]  139

C/C(=N/CN)NCCS  0
C/C(=N/CN)SCCN  7
C=C(NCN)SCCN  37

CC1=C(N)C(CCl)NNC1  0
C/C(=C\N)CN/N=C/CCl  42
C/C(=C/N)CN/N=C/CCl  43
C=C(C)[C@@H](N)[C@H](CCl)N=N  64

O=C(Br)c1ccc[nH]1  0
O=C(Br)C1=NCC=C1  94
O=C(Br)C1=NC=CC1  97
C=C(C(=O)Br)C1C=N1  263
O=C(Br)[C@@]12C[C@@H]1C=N2  286
O=C(Br)C1=N[C@H]2C[C@@H]12  291